Calculated start, saddle point and product (electronic energies, gas phase; ±2 kJ/mol)

PC1=CC=NCC1 → C=N/C=C\C(=C)P (ring opening)

15
reactant, positions in Å
P 0.362 -0.576 -2.493
C 0.017 -0.274 -0.737
C -0.509 -1.181 0.101
C -0.688 -0.838 1.515
N -0.100 0.127 2.115
C 0.834 0.898 1.292
C 0.396 1.065 -0.154
H -0.671 -1.504 -2.737
H -0.358 0.532 -2.996
H -0.848 -2.150 -0.243
H -1.360 -1.451 2.108
H 1.798 0.380 1.328
H 0.973 1.870 1.761
H -0.475 1.725 -0.215
H 1.193 1.536 -0.730

15
transition state, 179 kJ/mol above the reactant
P 0.481 -0.846 -2.353
C -0.100 -0.023 -0.829
C -0.955 -0.712 0.049
C -0.638 -0.884 1.405
N 0.435 -0.375 1.996
C 0.826 0.851 1.700
C 0.562 1.155 -0.485
H -0.417 -1.933 -2.357
H -0.255 -0.092 -3.295
H -1.622 -1.460 -0.358
H -1.119 -1.709 1.919
H 1.845 1.126 1.948
H 0.093 1.643 1.742
H -0.019 1.982 -0.119
H 1.444 1.436 -1.051

15
product, 109 kJ/mol relative to the reactant
P 0.783 -0.720 -2.337
C -0.003 0.296 -1.026
C -1.056 -0.317 -0.195
C -0.907 -0.788 1.053
N 0.291 -0.822 1.778
C 0.839 0.264 2.142
C 0.403 1.563 -0.893
H 1.037 -1.855 -1.533
H -0.412 -1.278 -2.854
H -2.003 -0.516 -0.683
H -1.720 -1.323 1.523
H 1.787 0.219 2.666
H 0.392 1.241 1.966
H -0.040 2.221 -0.158
H 1.171 1.973 -1.536

Bond lengths, start to saddle to product (Å; atoms in order): C6–C7 1.52, 2.22, 3.33


Cl/C=C/[C@@]12C[C@@H]1O2 → C=C(C=O)/C=C/Cl

12
reactant, positions in Å
Cl -3.094 0.606 1.727
C -1.460 0.516 1.194
C -1.137 0.277 -0.077
C 0.238 0.134 -0.492
C 1.553 -0.325 0.060
C 0.993 -0.825 -1.236
O 0.734 0.466 -1.816
H -0.730 0.655 1.975
H -1.898 0.172 -0.839
H 2.400 0.351 0.029
H 1.500 -1.010 0.899
H 0.753 -1.761 -1.704

12
transition state, 65 kJ/mol above the reactant
Cl -2.984 1.329 1.635
C -1.437 0.739 1.198
C -1.188 0.185 -0.003
C 0.065 -0.414 -0.246
C 1.455 -0.438 0.121
C 0.955 -0.780 -1.336
O 0.696 0.325 -2.001
H -0.688 0.823 1.970
H -1.951 0.126 -0.765
H 2.022 0.464 0.319
H 1.773 -1.352 0.611
H 1.134 -1.752 -1.782

12
product, -230 kJ/mol relative to the reactant
Cl -2.644 1.957 1.258
C -1.226 0.999 1.087
C -0.860 0.473 -0.082
C 0.338 -0.346 -0.278
C 1.295 -0.613 0.624
C 0.516 -0.935 -1.629
O -0.253 -0.775 -2.546
H -0.684 0.872 2.011
H -1.467 0.638 -0.961
H 1.276 -0.227 1.633
H 2.133 -1.239 0.351
H 1.427 -1.549 -1.747

Bond lengths, start to saddle to product (Å; atoms in order): C4–O7 1.45, 2.01, 2.38; C5–C6 1.50, 1.58, 2.41


CSC=[NH2+] → C[SH+]C=N ([1,3] hydrogen shift)

10
reactant, positions in Å
C 0.162 -0.425 0.657
N 0.691 -1.319 1.443
S 0.516 -0.293 -0.977
C -0.546 1.090 -1.458
H -0.541 0.267 1.108
H 1.354 -2.003 1.107
H 0.453 -1.340 2.422
H -0.403 1.925 -0.780
H -0.205 1.368 -2.452
H -1.581 0.767 -1.499

10
transition state, 224 kJ/mol above the reactant
C -0.068 -1.192 0.019
N 0.048 -1.283 1.284
S 1.056 0.123 -0.420
C -0.060 1.515 -0.717
H -0.657 -1.791 -0.663
H 0.956 -0.189 1.150
H -0.440 -2.015 1.801
H -0.547 1.364 -1.676
H 0.582 2.391 -0.767
H -0.776 1.604 0.094

10
product, 149 kJ/mol relative to the reactant
C -0.074 -1.225 0.139
N -0.115 -1.470 1.365
S 1.062 0.106 -0.357
C -0.074 1.476 -0.657
H -0.583 -1.692 -0.701
H 1.430 0.385 0.908
H -0.741 -2.240 1.598
H -0.559 1.272 -1.608
H 0.536 2.371 -0.738
H -0.788 1.546 0.157

Changing bonds at start, saddle and product (Å; atoms numbered as listed): N2–H6 1.01, 1.43, 2.46; S3–H6 2.82, 1.60, 1.35